Calculated reactions, lowest barriers found (gas phase, no zero-point energy; products apart; closed-shell steps only; ±0.6 kcal/mol)

From CC(C)CC#CC(F)F
- C=C=CC(F)F.C=CC: barrier 58.9 kcal/mol   reaction energy 23.0 kcal/mol
- CC(C)CC(F)=C=CF: barrier 67.2 kcal/mol   reaction energy 8.2 kcal/mol
- CC(C)C=C=C=CF.F: barrier 74.3 kcal/mol   reaction energy 26.4 kcal/mol
- CC(C)CC1=C(F)C1F: barrier 82.0 kcal/mol   reaction energy 21.1 kcal/mol